Substitution at oxygen, calculated barrier and reaction energy (electronic energies, gas phase; relative to the pair in contact; products in contact; closed-shell steps only; ±3 kJ/mol)

barrier, reaction energy in kJ/mol
COC(=O)OCBr.O=[N+]=O>>C[O+]=C=O.O=[N+]([O-])OCBr  116  98
COCOC(=O)OC.O=[N+]=O>>COCOC(=O)[O+](C)[O-].N#[O+]  209  186
COC(=O)OCF.O=[N+]=O>>C/[O+]=C(\O[O-])OCF.N#[O+]  195  167
COC(=O)OCF.O=[N+]=O>>C[O+]([O-])C(=O)OCF.N#[O+]  239  216
CC#[O+].COC(=O)OCSC>>C=[S+]C.COC(=O)OC(C)=O  37  -38
COC(=O)OC.[CH2-]C#N>>COCC#N.CO[C-]=O  297  103
COC(=O)OCOC(F)(F)F.[C-]#N>>CO[C]OCOC(F)(F)F.[N-]=C=O  305  120
COC(=O)OCc1ccncc1.[C-]#N>>CO[C]OCc1ccncc1.[N-]=C=O  312  112
COC(=O)OCC(C)C.[C-]#N>>CO[C]OCC(C)C.[N-]=C=O  327  130
COC(=O)OC.[C-]#N>>CO[C]OC.[N-]=C=O  314  141
COC(=O)OC[N+](=O)[O-].O=[N+]=O>>C[O+]=C=O.O=[N+]([O-])CO[N+](=O)[O-]  148  90
CC#[O+].COC(=O)OCc1cccs1>>C=C1C=CC=[S+]1.COC(=O)OC(C)=O  52  -26